Addition, calculated barrier (gas phase, electronic energies; relative to separate molecules; closed-shell steps only; from a machine-learned potential)

barrier in kcal/mol
- CC(O)=C=N.Cc1cn[nH]c1S → Cc1cnn(C(=N)C(C)O)c1S: 33.9 ± 0.8
- CC/N=C(\O)Cl.NC#CCCCl → CC[NH+](C(=C=N)CCCl)[C-](O)Cl: 47.2 ± 0.9
- BrC1=NN1.S=C1C=N1 → S=C1NC1N1N=C1Br: 4.6 ± 0.6
- CC1=CP1.COC(Br)SS → CO[C@@H](Br)SS[C@@H]1P[C@H]1C: 57.2 ± 0.7
- CC1=CC(=O)S1.CCC(=O)SS → CCC(=O)SS[C@@H]1C(=O)S[C@H]1C: 51.5 ± 0.8
- C=CCC#CS.ON1CCC1=S → ON1CCC1SC/C=C/C#CS: 33.0 ± 0.9
- CC1=CP1.COC(Br)SS → CO[C@@H](Br)SS[C@]1(C)CP1: 31.5 ± 0.7
- C=C(N)C(Cl)Cl.CCC(C)NS → CC[C@@H](C)NSC[C@H](N)C(Cl)Cl: 64.6 ± 0.9
- C/N=C(\C)ON.NCC1=CCS1 → CN[C@@](C)(ON)[C@]1(CN)C=CS1: 40.3 ± 1.0
- CC1=CC(=O)S1.CCC(=O)SS → C=C1SC(=O)[C@@H]1[C@@](O)(CC)SS: 34.8 ± 0.9
- C1=CP2CN2C1.C=CCS → C=CCSC1CCN2CP12: 48.7 ± 2.1